Calculated start, saddle point and product (electronic energies, gas phase; ±6 kJ/mol)

CC1=C[C@H]2[C@@H]1S[C@]2(C)[C@@H](C)F → CC1=CS[C@](C)([C@@H](C)F)C=C1 (ring opening)

24
reactant, positions in Å
C 3.1 0.6 1.9
C 2.1 0.7 0.8
C 1.1 1.6 0.5
C 0.5 0.8 -0.6
C 1.6 -0.3 -0.3
S 0.4 -1.5 0.3
C -0.7 -0.2 -0.3
C -1.7 0.4 0.8
C -1.4 -0.6 -1.5
C -2.5 -1.6 -1.4
F -2.0 0.6 -2.1
H 4.1 0.4 1.4
H 3.1 1.5 2.5
H 2.9 -0.3 2.5
H 0.8 2.5 0.9
H 0.4 1.2 -1.6
H 2.4 -0.6 -1.0
H -2.3 1.2 0.4
H -1.1 0.7 1.6
H -2.3 -0.4 1.1
H -0.6 -0.9 -2.3
H -3.3 -1.3 -0.7
H -2.9 -1.9 -2.4
H -2.0 -2.5 -1.0

24
transition state, 185 kJ/mol above the reactant
C 3.1 0.7 1.8
C 2.1 0.6 0.7
C 1.2 1.5 0.4
C 0.2 1.1 -0.6
C 1.8 -0.6 -0.1
S 0.3 -1.5 0.2
C -0.7 -0.1 -0.3
C -1.7 0.3 0.8
C -1.4 -0.5 -1.6
C -2.4 -1.6 -1.5
F -2.1 0.6 -2.1
H 4.1 0.5 1.3
H 3.2 1.6 2.2
H 3.0 -0.1 2.5
H 1.1 2.5 0.9
H -0.1 1.7 -1.4
H 2.7 -1.3 -0.4
H -2.4 1.1 0.4
H -1.2 0.7 1.7
H -2.3 -0.6 1.1
H -0.6 -0.8 -2.3
H -3.2 -1.3 -0.8
H -2.8 -1.9 -2.4
H -1.9 -2.5 -1.0

24
product, -102 kJ/mol relative to the reactant
C 3.1 0.9 1.7
C 2.0 0.4 0.8
C 1.4 1.3 -0.1
C 0.2 1.1 -0.7
C 1.6 -0.9 0.9
S 0.4 -1.6 -0.1
C -0.7 -0.1 -0.4
C -1.5 0.2 0.8
C -1.6 -0.4 -1.6
C -2.5 -1.6 -1.5
F -2.4 0.7 -1.9
H 3.9 1.4 1.1
H 2.7 1.7 2.4
H 3.5 0.1 2.3
H 1.9 2.2 -0.3
H -0.2 1.8 -1.5
H 2.1 -1.6 1.5
H -2.1 1.1 0.6
H -0.9 0.4 1.7
H -2.2 -0.7 1.1
H -0.9 -0.5 -2.5
H -3.1 -1.5 -0.7
H -3.1 -1.7 -2.4
H -1.9 -2.5 -1.4

Changing bonds at start, saddle and product (Å; atoms numbered as listed): C4–C5 1.56, 2.40, 2.90